Calculated relative energies of isomers, kcal/mol (electronic energies, gas phase; best shapes found; from a machine-learned potential, ±0.6 kcal/mol)

C=C/C=C(/N)C(=C)F < C=C1C=C(N)C1(C)F < C=C=C/C(N)=C(\C)F
0.0, 1.8, 10.6

---

C/[N+]([S-])=C(C=S)\N=C\O < CN(S)C(=C=S)NC=O < CN(S)C1=NC(O)C1=S < CN(S)C(=C=S)/N=C/O
0.0, 6.7, 12.6, 14.8

---

C=C([O-])C(O)[Si](C)(C)C < C/C([O-])=C(\O)[Si](C)(C)C < CC(=O)C([O-])[Si](C)(C)C < [CH2-][Si](C)(C)C(O)C(C)=O
0.0, 4.0, 6.1, 17.8

---

C/C(=C/Cl)C(=O)O < COC(=O)/C=C\Cl < COC(O)=C=CCl
0.0, 11.9, 51.2

---

CCOC(F)CN(C)NS < CCOCC(F)N(C)NS < CCOCC(F)[NH+](C)N[S-]
0.0, 2.1, 27.1

---

C#CC1(C)C=NCO1 < C#CC(=O)CCN=C < C#CC(=C)OCN=C
0.0, 5.5, 22.0

---

NCC(=O)/C(O)=C(\[O-])O < N/C=C(\[O-])C(O)C(=O)O < NCC(=O)C([O-])C(=O)O < O=C1CNC(O)(O)C1[O-] < NCC(=O)[C@H]1O[C@@]1([O-])O
0.0, 7.5, 13.5, 18.1, 26.5

---

CN(C)C1C=CNC1=O < CN(C)C1=CC=NC1O < CN(C)C1C=CN=C1O < CN(C)C1=C(O)N=CC1 < CN(C)C1(O)C=CC=N1 < CN(C)C1C=NC(O)=C1
0.0, 10.7, 11.0, 13.4, 15.4, 16.8

---

C=C([O-])CC(=O)C(O)c1ccccc1 < O=C(C/C=C/[O-])C(O)c1ccccc1 < O=C1C[C@H]([O-])CO[C@H]1c1ccccc1 < [O-]/C(CC1CO1)=C(/O)c1ccccc1 < O=C(C[C@H]1CO1)[C@@H]([O-])c1ccccc1 < O=C[C@]([O-])(C[C@H]1CO1)c1ccccc1 < O=C(CC1CO1)O[CH-]c1ccccc1
0.0, 12.6, 25.0, 33.2, 38.4, 39.2, 50.1

---

N#CC/C=C(\[O-])C(O)CCl < N#CC/C=C(/[O-])C(O)CCl < N#CCCC(=O)C([O-])CCl < N#CCCC([O-])(C=O)CCl < N#C[CH-]CC(=O)C(O)CCl < N#CCCC(=O)C(O)[CH-]Cl
0.0, 4.3, 9.4, 11.5, 16.1, 35.6